Isomers, calculated energies in kcal/mol (gas phase, no zero-point energy; best shapes found; from a machine-learned potential)

CC(O)(Br)/C=C/N < C/C=C(/O)C(N)Br < C/C(Br)=C/C(N)O < C[C@@H](Br)[C@H]1O[C@@H]1N
0.0, 3.4 ± 0.5, 3.6 ± 0.5, 12.7 ± 0.5

---

N/C(O)=C\C=S < N=C(O)CC=S < OC1C=CSN1 < NS/C=C\C=O < N=[S+][CH-]/C=C\O
0.0, 8.7 ± 0.4, 18.3 ± 0.4, 18.8 ± 0.4, 35.3 ± 0.4

---

CC([O-])(C#N)C(F)(F)F < N#CCC([O-])C(F)(F)F < N#C[CH-]C(O)C(F)(F)F
0.0, 1.8 ± 0.6, 9.2 ± 0.6

---

O=C1CCCCC=C1F < O=C1CCC[C@@H]2C[C@]12F < OC1=C(F)[C@@H]2CC[C@H]1C2 < O=C[C@]1(F)[C@@H]2CCC[C@@H]21 < O=C=C(F)C1CCCC1 < O=C1C(F)C12CCCC2 < OC1=C(F)C12CCCC2
0.0, 4.6 ± 0.6, 5.9 ± 0.6, 13.5 ± 0.6, 19.6 ± 0.6, 31.0 ± 0.6, 54.5 ± 0.6

---

O=C=C/C=C/Br < O=C1CC=C1Br < C=CC(Br)=C=O < O=C1[C@@H]2C[C@]12Br < OC1=CC=C1Br
0.0, 1.9 ± 0.4, 4.5 ± 0.4, 26.1 ± 0.4, 50.6 ± 0.4

---

C=C(C=C=O)NC(C)N < C=C=C/C(O)=N/C(C)N < C=C1C=C([O-])[NH+]1C(C)N < C=C1C=C(O)N1C(C)N < CC1=C[C@@]2(O)N[C@H](C)N12 < C=C(C=C=O)[N-]C(C)[NH3+]
0.0, 5.4 ± 0.6, 12.0 ± 0.6, 14.4 ± 0.6, 21.9 ± 0.6, 40.9 ± 0.7

---

CC(=N)C=C=O < C=CC(=N)C=O < C/C=C1\NC1=O < C[C@@H]1[C@@H]2C(=O)N12 < C[C@@H]1[C@H]2C(=O)N12 < CC1NC1=C=O < C/C=[NH+]/C#C[O-] < C=CNC#CO
0.0, 7.6 ± 0.4, 30.6 ± 0.4, 32.7 ± 0.4, 32.8 ± 0.4, 39.4 ± 0.4, 42.9 ± 0.4, 50.1 ± 0.4

---

C[C@@H]1[C@H](O)CO[C@H]1O < C[C@@H](C=O)[C@@H](O)CO < C[C@@H](C=O)[C@H](O)CO < C/C(=C\O)C(O)CO
0.0, 4.0 ± 0.3, 4.1 ± 0.3, 12.1 ± 0.3

---

O=C1ON=CC1CO < O=CC(=C\O)/C=N/O < O=C=C(/C=N\O)CO < O=CC1(CO)C=NO1 < O=C/C(=C\N=O)CO < O=CC1(CN=O)CO1
0.0, 11.4 ± 0.6, 23.2 ± 0.6, 41.0 ± 0.6, 41.5 ± 0.6, 55.3 ± 0.6

---

C/C(Br)=C/C(=O)F < C/C(Br)=C(\F)C=O < C[C@@]12O[C@]1(F)[C@H]2Br < C[C@@]1(Br)[C@H]2O[C@]21F
0.0, 20.2 ± 0.5, 77.0 ± 0.5, 79.7 ± 0.5